Computed reactions, easiest found (gas phase, electronic energies; products apart, ions in contact; closed-shell steps only)

Reactions of C[O+](C(=O)OCCC#N)C(C)(C)C
→ CC(=O)OCCC#N.C[O+]=C(C)C: energy change -58 ± 4 kJ/mol   barrier 269 ± 4 kJ/mol


Reactions of CC(=O)C(N)=C=C(C)C
→ CC(C)=C1C(=N)C1(C)O: energy change 131 ± 3 kJ/mol   barrier 203 ± 3 kJ/mol
→ C=C(C)/C=C(/N)C(C)=O: energy change -27 ± 3 kJ/mol   barrier 291 ± 3 kJ/mol  ([1,3] hydrogen shift)
→ C=C(O)C(N)=C=C(C)C: energy change 58 ± 3 kJ/mol   barrier 299 ± 3 kJ/mol  ([1,3] hydrogen shift)
→ CC1(C)C=C(N)C(=O)C1: energy change -130 ± 3 kJ/mol   barrier 434 ± 3 kJ/mol


Reactions of CCC1CN(C)NS1
→ CCC1CN(C)S1=N: energy change 69 ± 2 kJ/mol   barrier 199 ± 9 kJ/mol  ([1,2] shift of a group)
→ C/C=C/CN(C)NS: energy change 78 ± 2 kJ/mol   barrier 330 ± 3 kJ/mol


Reactions of CC[C@](O)(Cl)[C@@H](N)O
→ CCC(=O)C(N)O.Cl: energy change 49 ± 2 kJ/mol   barrier 107 ± 2 kJ/mol  (loss of hydrogen chloride)
→ CCC(O)C(N)=O.Cl: energy change -6 ± 2 kJ/mol   barrier 193 ± 2 kJ/mol  (loss of hydrogen chloride)
→ CCC(O)(Cl)C=O.N: energy change 64 ± 2 kJ/mol   barrier 200 ± 2 kJ/mol  (loss of ammonia)
→ CCC(O)(Cl)C=N.O: energy change 67 ± 2 kJ/mol   barrier 278 ± 2 kJ/mol  (loss of water)